Easiest reactions found, calculated (electronic energies, gas phase; relative to separate molecules; ±0.8 kcal/mol)

Reactions of O=CN1CS1.OC1=C(F)NN1F

| product | barrier (kcal/mol) | reaction energy (kcal/mol) |
|---|---|---|
| OC1=NN[C@]1(F)O[C@H](F)N1CS1 | 18.6 | -74.2 |